Lowest calculated barriers found (gas phase, no zero-point energy; ±0.5 kcal/mol)

Reactant: C=C=CC/N=C\C
Product: C#CCC(C)N=C
Barrier: 34.3 kcal/mol
Reaction energy: -0.7 kcal/mol

Reactant: C=C=CC/N=C\C
Product: C=CC1CN1C=C
Barrier: 43.0 kcal/mol
Reaction energy: 1.7 kcal/mol

Reactant: C=C=CC/N=C\C
Product: C#CC1CN1CC
Barrier: 52.8 kcal/mol
Reaction energy: 15.3 kcal/mol

Reactant: C=C=CC/N=C\C
Product: C=C/C=C/N=C\C
Barrier: 62.2 kcal/mol
Reaction energy: -19.3 kcal/mol